Isomers, calculated energies in kcal/mol (gas phase, electronic energies; best shapes found; machine-learned potential, ±0.5 kcal/mol)

isomer,energy
CNSC(=N)CF,0.0
CNS/C(N)=C\F,9.5
C/N=[S+]/[C-](N)CF,20.2